Isomers by computed energy, kcal/mol (gas phase, electronic energies; best shapes found; machine-learned potential, ±0.6 kcal/mol)

C=NCB(O)C(C)/C=N/N < C/C(=C/NN)B1CN(O)C1 < CC(/C=N/N)B1CN(O)C1
0.0, 83.1, 83.8

---

CC1CSCCC1=N < C[C@H]1CS[C@H](C)C1=N < CCC1SCCC1=N < CCSCC(C)C#N < CCCSCCC#N < C=CC(=N)C(C)CS
0.0, 1.1, 2.7, 4.2, 5.7, 20.7